Addition: 6 computed examples (gas phase, electronic energies; relative to separate molecules; ±3 kJ/mol)

(barrier, reaction energy; kJ/mol)
CC(=O)O.O=C1C=C(C(F)F)C(=O)O1 | CC(=O)OC1(O)C=C(C(F)F)C(=O)O1 | 62 | -12
CC(=O)C1=CC(=O)OC1=O.F | CC(=O)C1=CC(=O)OC1(O)F | 156 | -11
Cl.O=C1C=C(S)C(=O)O1 | O=C1CC(S)(Cl)C(=O)O1 | 174 | -25
Cl.O=C1C=C(C2CC2)C(=O)O1 | O=C1CC(Cl)(C2CC2)C(=O)O1 | 174 | -39
CC(C)C1=CC(=O)OC1=O.F | CC(C)C1(F)CC(=O)OC1=O | 215 | -26
CC(=O)OC1=CC(=O)OC1=O.F | CC(=O)OC1(F)CC(=O)OC1=O | 223 | -39